Easiest reactions found, calculated (gas phase, no zero-point energy; reactants and products apart; closed-shell steps only)

Reactions of C=CCCC(=O)OC(C)=O.O=CO

| product | barrier (eV) | reaction energy (eV) | kind |
|---|---|---|---|
| CC(=O)OC(=O)CCC(C)OC=O | 1.46 ± 0.02 | -0.79 ± 0.02 | addition |

* * *

Reactions of C=[N+](C)[O-].FCBr

| product | barrier (eV) | reaction energy (eV) | kind |
|---|---|---|---|
| CN(CBr)OCF | 1.98 ± 0.02 | -1.07 ± 0.02 |  |

* * *

Reactions of CF.O=CO

| product | barrier (eV) | reaction energy (eV) | kind |
|---|---|---|---|
| COC(O)F | 3.14 ± 0.02 | -0.16 ± 0.02 |  |
| O.O=CCF | 3.61 ± 0.02 | 0.47 ± 0.02 |  |
| OC(O)CF | 3.63 ± 0.02 | -0.10 ± 0.02 | addition |
| CC(=O)O.F | 3.84 ± 0.02 | -0.90 ± 0.02 |  |
| C.O=C(O)F | 4.02 ± 0.02 | -0.73 ± 0.02 |  |
| OCOCF | 4.58 ± 0.02 | 0.14 ± 0.02 | addition |

* * *

Reactions of CC(F)(S)ON.O=C1NCC1=S

| product | barrier (eV) | reaction energy (eV) | kind |
|---|---|---|---|
| CC(F)(S)ONSC1=C(O)NC1 | 1.45 ± 0.04 | 0.51 ± 0.04 | addition |
| CC(F)(S)ONC(=O)C(=S)CN | 1.73 ± 0.04 | -1.08 ± 0.04 |  |
| C[C@@](F)(S)ON[C@@]1(O)NCC1=S | 1.97 ± 0.04 | -0.05 ± 0.04 | addition |

* * *

Reactions of Br.CC(=O)OC(=O)Cc1ccc(Cl)cc1

| product | barrier (eV) | reaction energy (eV) | kind |
|---|---|---|---|
| CC(=O)OC(=O)C[C@H]1C=C[C@](Cl)(Br)C=C1 | 1.82 ± 0.05 | 0.71 ± 0.05 | addition |
| CC(=O)OC(=O)CC1=CC=C(Cl)C(Br)C1 | 2.00 ± 0.05 | 0.44 ± 0.05 | addition |
| CC(=O)OC(=O)Br.Cc1ccc(Cl)cc1 | 2.73 ± 0.05 | 0.33 ± 0.05 |  |

* * *

Reactions of CO.N#CCCF

| product | barrier (eV) | reaction energy (eV) | kind |
|---|---|---|---|
| COC(=N)CCF | 2.25 ± 0.02 | -0.58 ± 0.02 | addition |
| COCCC#N.F | 2.69 ± 0.03 | -0.23 ± 0.02 |  |
| C/N=C(\O)CCF | 3.55 ± 0.02 | -0.65 ± 0.02 |  |

* * *

Reactions of C=CO.Nc1ccc(CF)cc1

| product | barrier (eV) | reaction energy (eV) | kind |
|---|---|---|---|
| NC1=CC=C(CF)C(CC=O)C1 | 1.80 ± 0.04 | -0.06 ± 0.04 | addition |
| NC1=CCC(CF)(CC=O)C=C1 | 1.99 ± 0.04 | 0.08 ± 0.04 | addition |

* * *

Reactions of C=C=C(C)/C=C\S

| product | barrier (eV) | reaction energy (eV) | kind |
|---|---|---|---|
| C=C/C(C)=C\C=S | 0.71 ± 0.02 | -0.79 ± 0.02 | [1,5] hydrogen shift |
| CC1=C(C)C1C=S | 1.52 ± 0.02 | 0.42 ± 0.02 |  |

* * *

Reactions of C=CC(CN)=C(C)C

| product | barrier (eV) | reaction energy (eV) | kind |
|---|---|---|---|
| CC1(C)CC=C1CN | 2.02 ± 0.03 | 0.26 ± 0.03 | ring closure (ring of 4) |
| C[C-](C)C1=CC[NH2+]C1 | 2.15 ± 0.03 | 2.12 ± 0.02 | ring closure (ring of 5) |

* * *

Reactions of CCO.CF

| product | barrier (eV) | reaction energy (eV) | kind |
|---|---|---|---|
| CCOC.F | 2.87 ± 0.02 | -0.18 ± 0.02 |  |
| C.CC=O.F | 3.35 ± 0.02 | -0.25 ± 0.02 | loss of hydrogen fluoride |
| CC(C)O.F | 3.59 ± 0.02 | -0.74 ± 0.02 |  |
| CCCO.F | 3.96 ± 0.02 | -0.58 ± 0.02 |  |
| CCCF.O | 4.33 ± 0.02 | -0.65 ± 0.02 |  |
| CCOCF.[H][H] | 4.92 ± 0.02 | 0.50 ± 0.02 |  |

* * *

Reactions of FCc1cccs1.c1ccoc1

| product | barrier (eV) | reaction energy (eV) | kind |
|---|---|---|---|
| FC[C@@]12C=C[C@@H](S1)[C@H]1C=CO[C@H]12 | 1.57 ± 0.04 | 0.17 ± 0.04 | [4+2] cycloaddition |
| F/C=C1/SC=C[C@@H]1[C@@H]1C=COC1 | 2.21 ± 0.04 | 0.55 ± 0.04 | addition |
| F/C=C1/SC=C[C@@H]1[C@H]1C=COC1 | 2.25 ± 0.04 | 0.58 ± 0.04 | addition |
| F/C=C1/SC=C[C@@H]1[C@@H]1CC=CO1 | 2.31 ± 0.04 | 0.53 ± 0.04 | addition |
| F/C=C1/SC=C[C@@H]1[C@H]1CC=CO1 | 2.33 ± 0.04 | 0.48 ± 0.04 | addition |
| FCc1sccc1C1C=CCO1 | 2.41 ± 0.04 | -0.19 ± 0.04 | addition |

* * *

Reactions of C=CO.CC(=O)OC(C)=O

| product | barrier (eV) | reaction energy (eV) | kind |
|---|---|---|---|
| CC(=O)OC(C)(O)CC=O | 0.79 ± 0.02 | -0.86 ± 0.02 | addition |
| C=C(O)OC(C)=O.CC=O | 1.75 ± 0.02 | 0.36 ± 0.02 |  |